Retro-[2+2] cycloaddition, calculated barrier and reaction energy (electronic energies, gas phase; products apart; closed-shell steps only; from a machine-learned potential)

barrier, reaction energy in kJ/mol
C[C@]1(C=O)C[C@]2(CN=NO2)O1 → C=C(C)C=O.O=C1CN=NO1: 243 ± 3, -4 ± 3
C=C[C@]1(C=S)ON[C@@H]1C → C=CC(=O)C=S.CC=N: 178 ± 9, -140 ± 3
OC1(O)CCC1 → C=C.C=C(O)O: 300 ± 8, 96 ± 1
C1CC2(CCO2)CNO1 → C=C.O=C1CCONC1: 278 ± 3, 32 ± 3
C#C[C@H]1C[C@@H]2OC[C@H]12 → C#CC1C=CC1.C=O: 268 ± 9, 59 ± 1
C[C@H]1SC[C@@]1(C)O → C=C(C)O.CC=S: 278 ± 9, 100 ± 2